Computed reactions, easiest found (electronic energies, gas phase; reactants and products apart)

Reactions of COCC(C)(C)C(C)(O)S
- COCC(C)(C)C(C)=S.O: ΔE 43 ± 3 kJ/mol, barrier 172 ± 3 kJ/mol  (loss of water)
- COCC(C)(C)C(C)=O.S: ΔE 26 ± 3 kJ/mol, barrier 187 ± 3 kJ/mol  (loss of hydrogen sulfide)
- C=C(O)C(C)(C)COC.S: ΔE 76 ± 3 kJ/mol, barrier 227 ± 3 kJ/mol  (loss of hydrogen sulfide)
- CC(O)=S.COCC(C)C: ΔE 27 ± 3 kJ/mol, barrier 304 ± 3 kJ/mol
- CC[C@]1(C)O[C@@]1(C)S.CO: ΔE 103 ± 3 kJ/mol, barrier 338 ± 3 kJ/mol  (loss of methanol)
- C.COCC(C)(C)C(O)=S: ΔE 15 ± 3 kJ/mol, barrier 354 ± 9 kJ/mol  (loss of methane)
- CC(=O)S.COCC(C)C: ΔE 19 ± 3 kJ/mol, barrier 360 ± 3 kJ/mol

* * *

Reactions of BrC1=NCC1.C=C(N)C=O
- N=C(C=O)CC1(Br)CCN1: ΔE -85 ± 3 kJ/mol, barrier 100 ± 3 kJ/mol  (addition)
- NC1=COC2(Br)CCN2C1: ΔE -67 ± 3 kJ/mol, barrier 106 ± 3 kJ/mol  ([4+2] cycloaddition)
- NC(C=O)CN1CC=C1Br: ΔE 6 ± 3 kJ/mol, barrier 196 ± 3 kJ/mol  (addition)

* * *

Reactions of C=C(O)C1=CC1.NCC(N)CCl
- C/C(O)=C1/C[C@H]1[C@@H](Cl)[C@@H](N)CN: ΔE -171 ± 4 kJ/mol, barrier 215 ± 9 kJ/mol  (addition)
- NC(CCl)CNCC(O)=C1CC1: ΔE -125 ± 4 kJ/mol, barrier 219 ± 4 kJ/mol  (addition)

* * *

Reactions of C/C(CCBr)=N/C(F)S
- C/C(CCBr)=[NH+]/C(F)[S-]: ΔE 66 ± 3 kJ/mol, barrier 123 ± 3 kJ/mol  ([1,3] hydrogen shift)
- C/C(CCBr)=N/C=S.F: ΔE 21 ± 3 kJ/mol, barrier 147 ± 3 kJ/mol  (loss of hydrogen fluoride)
- CC(=C\CBr)/N=C/S.F: ΔE 38 ± 3 kJ/mol, barrier 186 ± 3 kJ/mol  (loss of hydrogen fluoride)
- CC(S)(CCBr)/N=C\F: ΔE -1 ± 3 kJ/mol, barrier 230 ± 3 kJ/mol  ([1,3] shift of a group)